Calculated start, saddle point and product (gas phase, electronic energies; ±0.01 eV)

CC(=O)C1C[OH+]1 → CC(=[OH+])C1CO1 ([1,4] hydrogen shift)

13
reactant, positions in Å
C -1.06 -1.07 0.97
O -1.52 0.35 1.01
C -0.09 0.01 0.81
C 0.23 0.41 -0.63
C 1.62 0.34 -1.12
O -0.75 0.74 -1.27
H -1.42 -1.59 0.09
H -1.20 -1.54 1.93
H -1.75 0.63 0.05
H 0.53 0.33 1.64
H 1.65 0.57 -2.18
H 2.02 -0.66 -0.94
H 2.23 1.04 -0.56

13
transition state, 0.05 eV above the reactant
C -1.07 -1.08 0.99
O -1.50 0.33 1.00
C -0.08 -0.00 0.86
C 0.23 0.40 -0.57
C 1.58 0.35 -1.15
O -0.79 0.76 -1.16
H -1.39 -1.62 0.11
H -1.21 -1.55 1.95
H -1.58 0.64 -0.13
H 0.54 0.31 1.68
H 1.55 0.59 -2.20
H 2.01 -0.64 -0.98
H 2.21 1.06 -0.61

13
product, -0.27 eV relative to the reactant
C -1.08 -1.08 1.05
O -1.50 0.27 1.14
C -0.13 0.04 0.87
C 0.20 0.40 -0.52
C 1.55 0.34 -1.08
O -0.76 0.78 -1.24
H -1.45 -1.62 0.18
H -1.04 -1.62 1.99
H -1.58 0.82 -0.67
H 0.59 0.27 1.64
H 1.54 0.58 -2.14
H 1.97 -0.65 -0.90
H 2.17 1.05 -0.53

Changing bonds at start, saddle and product (Å; atoms numbered as listed): O2–H9 1.02, 1.17, 1.90; O6–H9 1.65, 1.31, 0.99